Calculated reactions and barriers (electronic energies, gas phase; products apart; closed-shell steps only; from a machine-learned potential)

C1=C[C@H:2]2C[C@@H:1]12>>C1=[CH:1]C[CH:2]=C1
broken C1–C2
activation energy 28.2 ± 2.1 kcal/mol   ΔE -47.3 ± 0.2 kcal/mol

C1=[CH:1][C@@H:4]2[C@H:2]1[CH2:3]2>>C1=[CH:2][C:4](=[CH2:3])[CH2:1]1
broken C2–C3, C4–H5; formed C1–H5
activation energy 62.2 ± 2.0 kcal/mol   ΔE -18.9 ± 0.2 kcal/mol

Nc1ccc([C@H:2]2[C@@H]3[C@H:1]2C=[CH:3]3)[cH:4]c1>>NC1=C[C@@H:4]2C(=[CH:2][C@@H]3[CH:1]=C[C@@H:3]32)C=C1
broken C1–C2; formed C3–C4
activation energy 31.6 ± 0.8 kcal/mol   ΔE -4.5 ± 0.9 kcal/mol

C1=C[C@@H]2[C@H]1[C@@H]2c1cc[c:2]([NH2:3])[cH:1]c1>>C1=C[C@H:2]2[C@@H:1](C=C1[C@H]1[C@H]3C=C[C@H]31)[NH:3]2
broken N3–H4; formed C1–N3, C2–H4
activation energy 88.5 ± 2.2 kcal/mol   ΔE 43.3 ± 0.8 kcal/mol

CC(=O)CC(/C=C\[OH:2])=[O:1]>>CC(=O)C/C(=C/C=[O:2])[OH:1]
broken O2–H3; formed O1–H3
activation energy 4.3 ± 0.4 kcal/mol   ΔE 1.2 ± 0.4 kcal/mol

CC(=O)CC(=O)/[CH:1]=C\[OH:2]>>CC(=O)CC(=O)[CH2:1]C=[O:2]
broken O2–H3; formed C1–H3
activation energy 66.3 ± 0.4 kcal/mol   ΔE 4.5 ± 0.4 kcal/mol

O/C=C\[C:1](CC([CH3:3])=[O:4])=[O:2]>>O/C=C\[C:1]1([OH:2])CC(=[CH2:3])[O:4]1
broken C3–H5; formed C1–O4, O2–H5
activation energy 68.5 ± 0.4 kcal/mol   ΔE 34.1 ± 0.4 kcal/mol

CC([CH2:1]C(=O)/C=C\O)=[O:2]>>C/C(=[CH:1]\C(=O)/C=C\O)[OH:2]
broken C1–H3; formed O2–H3
activation energy 69.8 ± 0.4 kcal/mol   ΔE 8.4 ± 0.4 kcal/mol

CC(=O)CC(=[O:1])/[CH:2]=C\O>>CC(=O)CC([OH:1])=[C:2]=CO
broken C2–H3; formed O1–H3
activation energy 78.8 ± 0.4 kcal/mol   ΔE 36.1 ± 0.4 kcal/mol

C[C:3](CC(/C=[CH:2]\O)=[O:1])=[O:4]>>C[C@:3]12CC(=C[C@@H:2](O)[O:4]1)[O:1]2
formed O1–C3, C2–O4
activation energy 81.4 ± 0.5 kcal/mol   ΔE 71.8 ± 0.4 kcal/mol

CN(C)CC(=O)/C=[C:1](/[OH:2])[O:3]c1cccc[cH:4]1>>C1=CC(=[O:3])[CH2:4]C=C1.CN(C)CC(=O)C=[C:1]=[O:2]
broken C1–O3, O2–H5; formed C4–H5
activation energy 44.3 ± 1.1 kcal/mol   ΔE 26.0 ± 1.1 kcal/mol

CC(/C=C(/CCl)[OH:2])=[O:1]>>C/C(=C/C(CCl)=[O:2])[OH:1]
broken O2–H3; formed O1–H3
activation energy 3.3 ± 0.6 kcal/mol   ΔE -0.5 ± 0.6 kcal/mol

O=[C:2](/C=C(/CCl)[OH:3])[CH3:1]>>O=[C:2]=CC(CCl)=[O:3].[CH4:1]
broken C1–C2, O3–H4; formed C1–H4
activation energy 65.4 ± 0.6 kcal/mol   ΔE 23.4 ± 0.6 kcal/mol

CC(=O)/C=[C:1](\[OH:2])[CH2:3]Cl>>CC(=O)C=[C:1]=[O:2].Cl[CH3:3]
broken C1–C3, O2–H4; formed C3–H4
activation energy 102.8 ± 0.6 kcal/mol   ΔE 24.1 ± 0.6 kcal/mol

CN(C)/C(=C/C(CO)=[O:1])[OH:2]>>CN(C)C(/C=C(/CO)[OH:1])=[O:2]
broken O2–H3; formed O1–H3
activation energy 1.7 ± 0.7 kcal/mol   ΔE -1.8 ± 0.7 kcal/mol

CN(C)/C(O)=C/[C:1](C[OH:3])=[O:2]>>CN(C)/C(O)=C/[C:1]1([OH:2])C[O:3]1
broken O3–H4; formed C1–O3, O2–H4
activation energy 51.4 ± 0.7 kcal/mol   ΔE 35.0 ± 0.7 kcal/mol

CN(C)/C(=[CH:1]/C(=O)CO)[OH:2]>>CN(C)C([CH2:1]C(=O)CO)=[O:2]
broken O2–H3; formed C1–H3
activation energy 57.2 ± 0.7 kcal/mol   ΔE -2.9 ± 0.7 kcal/mol

CN(C)/C(=[CH:3]/C([CH2:1]O)=[O:2])[OH:4]>>CN(C)C([CH2:3]/C(=[CH:1]/O)[OH:2])=[O:4]
broken C1–H5, O4–H6; formed O2–H6, C3–H5
activation energy 72.4 ± 0.7 kcal/mol   ΔE 3.9 ± 0.7 kcal/mol

CN(C)/[C:3](O)=C/[C:2](=O)[CH2:1][OH:4]>>CN(C)[CH:3](O)C=[C:2]=O.[CH2:1]=[O:4]
broken C1–C2, O4–H5; formed C3–H5
activation energy 92.8 ± 0.7 kcal/mol   ΔE 52.4 ± 0.7 kcal/mol

CN(C)/C(=C/[C:2]([CH2:1][OH:5])=[O:3])[OH:4]>>CN(C)C(/C=[CH:2]\[OH:3])=[O:4].[CH2:1]=[O:5]
broken C1–C2, O4–H6, O5–H7; formed C2–H7, O3–H6
activation energy 105.9 ± 0.7 kcal/mol   ΔE 21.0 ± 0.7 kcal/mol

CC(C)CC(=O)/[CH:1]=C/[OH:2]>>CC(C)CC(=O)[CH2:1]C=[O:2]
broken O2–H3; formed C1–H3
activation energy 58.6 ± 0.4 kcal/mol   ΔE -3.0 ± 0.4 kcal/mol

CC(C)CC(=[O:1])/[CH:2]=C/O>>CC(C)CC([OH:1])=[C:2]=CO
broken C2–H3; formed O1–H3
activation energy 63.1 ± 0.4 kcal/mol   ΔE 27.7 ± 0.4 kcal/mol

CC(C)CC(=O)/[CH:1]=[CH:2]/[OH:3]>>CC(C)CC(=O)[C:1]#[CH:2].[OH2:3]
broken C1–H4, C2–O3; formed O3–H4
activation energy 82.7 ± 0.4 kcal/mol   ΔE 34.4 ± 0.4 kcal/mol

CC(CC(=O)/[CH:1]=[CH:2]/O)[CH3:3]>>C[C@H]1CC(=O)[C@@H:1]([CH2:2]O)[CH2:3]1
broken C3–H4; formed C1–C3, C2–H4
activation energy 104.7 ± 0.6 kcal/mol   ΔE -12.2 ± 0.4 kcal/mol

COC/C(=C/C(CC1CO1)=[O:1])[OH:2]>>COCC(/C=C(/CC1CO1)[OH:1])=[O:2]
broken O2–H3; formed O1–H3
activation energy 4.0 ± 0.5 kcal/mol   ΔE 1.1 ± 0.5 kcal/mol

COC/C(O)=C/C(=O)C[CH:1]1[CH2:2][O:3]1>>COC/C(O)=C/C(=O)C[C:1]([CH3:2])=[O:3]
broken C1–H4, C2–O3; formed C2–H4
activation energy 60.6 ± 2.1 kcal/mol   ΔE -28.4 ± 0.5 kcal/mol

COC/C(O)=C/C(=O)C[CH:1]1[CH2:2][O:3]1>>COC/C(O)=C/C(=O)C[CH2:1][CH:2]=[O:3]
broken C1–O3, C2–H4; formed C1–H4
activation energy 63.7 ± 2.1 kcal/mol   ΔE -23.3 ± 0.5 kcal/mol